Computed reactant, transition state and product (electronic energies, gas phase; ±3 kJ/mol)

CN/C=C(/O)C(=C=C=O)OC → C/N=C/C(O)=C(\C=C=O)OC ([1,5] hydrogen shift)

Start (Å)
C 1.13 -3.27 0.28
N 0.70 -1.89 0.17
C 1.46 -0.85 0.52
C 1.11 0.47 0.47
O 2.07 1.38 0.87
C -0.15 0.94 0.03
C -1.17 0.12 -0.38
C -2.37 0.14 -0.83
O -3.46 0.01 -1.24
O -0.22 2.29 0.08
C -1.44 2.90 -0.33
H 1.03 -3.78 -0.67
H 0.54 -3.80 1.03
H 2.17 -3.29 0.58
H -0.24 -1.66 -0.15
H 2.46 -1.08 0.87
H 1.69 2.25 0.78
H -1.65 2.66 -1.37
H -1.29 3.97 -0.22
H -2.27 2.57 0.29

Saddle point (Å), 41 kJ/mol above the start
C 1.06 -3.20 0.26
N 0.68 -1.81 0.19
C 1.51 -0.86 0.54
C 1.17 0.51 0.49
O 2.14 1.39 0.89
C -0.07 0.93 0.06
C -1.04 -0.02 -0.34
C -2.25 0.03 -0.79
O -3.34 -0.06 -1.20
O -0.23 2.28 0.07
C -1.48 2.79 -0.36
H 0.92 -3.67 -0.71
H 0.43 -3.72 0.98
H 2.10 -3.31 0.56
H -0.41 -1.19 -0.17
H 2.51 -1.11 0.89
H 1.77 2.27 0.80
H -1.68 2.53 -1.40
H -1.41 3.87 -0.27
H -2.29 2.43 0.27

Product (Å), -1 kJ/mol from the start
C 1.42 -3.29 0.39
N 0.78 -2.00 0.23
C 1.48 -0.97 0.52
C 1.04 0.40 0.43
O 2.01 1.29 0.83
C -0.17 0.86 0.02
C -1.23 -0.02 -0.41
C -2.44 0.24 -0.85
O -3.53 0.38 -1.24
O -0.28 2.23 0.05
C -1.50 2.83 -0.37
H 1.38 -3.83 -0.55
H 0.87 -3.87 1.13
H 2.47 -3.21 0.72
H -0.98 -1.08 -0.36
H 2.52 -1.07 0.87
H 1.64 2.17 0.74
H -1.71 2.61 -1.41
H -1.35 3.90 -0.25
H -2.33 2.51 0.26

Changing bonds at start, saddle and product (Å; atoms numbered as listed): N2–H15 1.02, 1.31, 2.07; C7–H15 2.02, 1.34, 1.09


C#CC(/C=C(\O)CC)ON → C=C1[C@@H](C(=O)CC)[C@@H]1ON

Start (Å)
C -0.21 -2.21 2.79
C -0.14 -1.11 2.30
C -0.06 0.22 1.68
C -0.38 0.23 0.22
C -0.02 -0.70 -0.68
O 0.65 -1.84 -0.39
C -0.31 -0.63 -2.15
C -1.01 0.63 -2.62
O 1.28 0.68 1.96
N 1.34 2.06 1.57
H -0.27 -3.17 3.23
H -0.75 0.89 2.20
H -0.91 1.10 -0.14
H 0.73 -1.95 0.56
H 0.64 -0.75 -2.66
H -0.90 -1.51 -2.40
H -1.99 0.74 -2.15
H -1.17 0.58 -3.70
H -0.43 1.52 -2.40
H 1.95 2.07 0.77
H 1.86 2.48 2.33

Saddle point (Å), 189 kJ/mol above the start
C 0.75 -2.22 1.80
C 0.75 -0.97 2.04
C -0.02 0.24 1.70
C 0.07 0.16 0.22
C -0.41 -0.87 -0.58
O -0.95 -1.93 -0.08
C -0.18 -0.85 -2.07
C -0.24 0.52 -2.72
O 0.59 1.40 2.23
N -0.30 2.50 1.97
H 1.07 -3.08 2.37
H -1.04 0.12 2.08
H 0.81 0.82 -0.21
H 0.03 -2.37 0.81
H 0.80 -1.32 -2.26
H -0.92 -1.51 -2.51
H -1.20 1.00 -2.52
H -0.12 0.44 -3.80
H 0.55 1.18 -2.35
H 0.21 3.10 1.33
H -0.32 2.98 2.86

Product (Å), -25 kJ/mol from the start
C 1.49 -2.23 1.90
C 0.86 -1.21 1.37
C 0.13 0.03 1.54
C 0.46 -0.52 0.12
C -0.71 -1.00 -0.67
O -1.61 -1.64 -0.14
C -0.76 -0.60 -2.12
C -1.05 0.90 -2.24
O 0.84 1.12 2.01
N 0.23 2.32 1.48
H 1.57 -2.33 2.98
H -0.92 -0.01 1.80
H 1.23 0.02 -0.41
H 1.93 -3.00 1.29
H 0.21 -0.82 -2.58
H -1.53 -1.19 -2.61
H -2.02 1.13 -1.80
H -1.07 1.20 -3.29
H -0.31 1.50 -1.73
H 1.02 2.84 1.12
H -0.08 2.82 2.31

Bond lengths, start to saddle to product (Å; atoms in order): O6–H14 0.96, 1.40, 4.06; C1–H14 2.43, 1.23, 1.08; C2–C4 2.49, 2.24, 1.48


CO[C@@]1(C)CCC=C[C@@H]1C → C=C(C)OC.C=C/C=C/C (retro-[4+2] cycloaddition)

Start (Å)
C -1.95 -0.92 1.73
O -0.60 -0.85 1.34
C -0.33 -0.12 0.13
C -1.26 -0.57 -1.00
C -0.50 1.40 0.36
C 0.83 2.17 0.44
C 1.66 1.82 -0.76
C 1.78 0.53 -1.07
C 1.14 -0.49 -0.17
C 1.32 -1.91 -0.68
H -1.96 -1.36 2.73
H -2.54 -1.56 1.06
H -2.43 0.06 1.78
H -1.29 -1.65 -1.08
H -2.27 -0.20 -0.85
H -0.89 -0.15 -1.94
H -1.06 1.55 1.28
H -1.08 1.83 -0.45
H 1.36 1.88 1.35
H 0.63 3.23 0.51
H 2.11 2.60 -1.36
H 2.34 0.20 -1.93
H 1.62 -0.41 0.81
H 0.79 -2.62 -0.04
H 0.96 -2.02 -1.70
H 2.38 -2.17 -0.67

Saddle point (Å), 259 kJ/mol above the start
C -2.11 -1.04 1.73
O -0.79 -0.82 1.27
C -0.75 0.07 0.19
C -1.27 -0.44 -1.12
C -0.74 1.43 0.47
C 1.21 2.28 0.27
C 1.67 1.78 -0.94
C 1.81 0.40 -1.14
C 1.47 -0.51 -0.17
C 1.52 -1.99 -0.39
H -2.03 -1.75 2.55
H -2.74 -1.47 0.95
H -2.56 -0.12 2.09
H -0.97 -1.47 -1.30
H -2.37 -0.39 -1.16
H -0.89 0.18 -1.93
H -0.83 1.73 1.50
H -1.14 2.11 -0.26
H 1.49 1.78 1.19
H 1.01 3.34 0.37
H 1.71 2.44 -1.80
H 2.01 0.04 -2.14
H 1.48 -0.20 0.87
H 0.69 -2.48 0.12
H 1.48 -2.23 -1.45
H 2.44 -2.41 0.02

Product (Å), 148 kJ/mol from the start
C -2.18 -1.59 1.48
O -1.24 -0.53 1.56
C -1.44 0.53 0.71
C -1.92 0.22 -0.67
C -1.11 1.75 1.14
C 2.31 2.32 -0.29
C 2.11 1.57 -1.37
C 1.98 0.11 -1.37
C 1.56 -0.62 -0.33
C 1.45 -2.11 -0.34
H -1.91 -2.29 2.26
H -2.14 -2.10 0.52
H -3.19 -1.23 1.66
H -1.28 -0.53 -1.14
H -2.95 -0.15 -0.67
H -1.89 1.13 -1.27
H -0.76 1.90 2.15
H -1.16 2.59 0.46
H 2.43 1.89 0.69
H 2.36 3.40 -0.36
H 2.03 2.05 -2.34
H 2.23 -0.40 -2.30
H 1.26 -0.12 0.58
H 0.43 -2.42 -0.10
H 1.72 -2.53 -1.30
H 2.09 -2.56 0.43

Bond lengths, start to saddle to product (Å; atoms in order): C3–C9 1.55, 2.31, 3.38; C5–C6 1.53, 2.13, 3.74